Calculated relative energies of isomers, kcal/mol (gas phase, no zero-point energy; best shapes found; from a machine-learned potential)

C=C1CC([SiH2]C)=C1CC  0.0
C=C=C(CC)C(=C)[SiH2]C  6.4 ± 0.6
C=C=C(CC)/C(C)=[SiH]\C  25.7 ± 0.6

O=C1C=CC(CO)O1  0.0
C=COC(=O)/C=C/O  15.1 ± 0.3
O=C1O[C@@H]2C[C@H]1[C@@H]2O  15.8 ± 0.3
O=CC1CC=C(O)O1  19.2 ± 0.3

COC(=O)C(N)N=O  0.0
COC(O)(C=N)N=O  22.9 ± 0.6
COC1=[N+]([O-])C(N)O1  31.9 ± 0.6
CO[C@@]1(N=O)O[C@H]1N  36.0 ± 0.6

CN[C@H]1C(=N)[C@H](F)N=C1C  0.0
C=C(NCF)C(C#N)NC  2.7 ± 0.7
C=C1N[C@@H](F)C(=N)[C@@H]1NC  2.9 ± 0.7

C=N[C@@H]1C[C@H](O)CC1=O  0.0
C=C(O)CC(=O)/C=N/C  10.7 ± 0.6
CN(O)C1CC=CC1=O  31.4 ± 0.6
CN1O[C@@H]2CC(=O)[C@H]1C2  32.5 ± 0.6
C=NOC1CC=C(O)C1  39.6 ± 0.6
C/[N+]([O-])=C/C/C=C\C=O  50.0 ± 0.6
CN1O[C@@H]2C=C(O)[C@H]1C2  50.1 ± 0.6
CN1OC2CC(O)=C1C2  91.8 ± 0.6

C=NNC(C=O)(CCl)C(N)N  0.0
C=NN1[C@@H](O)[C@@]1(CCl)C(N)N  15.7 ± 0.8
CN1N[C@@H](N)[C@](C=O)(CCl)N1  16.7 ± 0.8

CC/C(C)=C/CCCBr  0.0
CCC(C)/C=C/CCBr  1.6 ± 0.6
CCC(C)/C=C\CCBr  2.0 ± 0.6
C=CC(C)CCCCBr  3.3 ± 0.6
C[C@@H]1C(C[C@@H](C)Br)[C@H]1C  4.5 ± 0.6
C[C@@H]1C(CCCBr)[C@H]1C  6.3 ± 0.6

C#C/N=C(\C=C)ON  0.0
NOC1=CCC=C=N1  14.9 ± 0.6
NOC1=N[C]C=CC1  16.9 ± 0.6
NOC1=N[C]CC=C1  19.9 ± 2.1

COC(=O)c1ccc[nH]1  0.0
COC(=O)C1=NCC=C1  21.6 ± 0.6
COC(=O)C1C=CC=N1  24.6 ± 0.6
CO/C(O)=C1\C=CC=N1  27.1 ± 0.6

N=C1C=C[C@@H]2C[C@H]1O2  0.0
C=CC(N)=C=CC=O  7.7 ± 0.6
C#C/C(N)=C\CC=O  11.3 ± 0.6
NC#C/C=C\CC=O  13.5 ± 0.6
NC1=C=C[C@@H]2C[C@H]1O2  51.1 ± 0.6